Lowest calculated barriers found (gas phase, electronic energies; reactants and products apart; closed-shell steps only; machine-learned potential)

From CC1=C=CN=C1.N=C=C=CCl

| product | barrier (kJ/mol) | reaction energy (kJ/mol) |
|---|---|---|
| CC1(/C(C#N)=C\Cl)C=CN=C1 | 8 ± 9 | -515 ± 9 |

From COC#CC(C)N(O)N=C=O

| product | barrier (kJ/mol) | reaction energy (kJ/mol) |
|---|---|---|
| COC#CC(C)N=O.N#CO | 146 ± 3 | +86 ± 3 |
| COC#CC(C)N=O.N=C=O | 187 ± 9 | -17 ± 3 |
| COC#C/C(C)=N\O.N=C=O | 207 ± 3 | -104 ± 3 |
| COC#CC(C)N1NC(=O)O1 | 317 ± 3 | -26 ± 3 |

From C=C(C)C#COC1(OC)CC1

| product | barrier (kJ/mol) | reaction energy (kJ/mol) |
|---|---|---|
| C=C(C)C=C=O.COC1=CC1 | 178 ± 2 | +50 ± 2 |
| CCC(C)=C=C=O.O=C1CC1 | 270 ± 2 | -29 ± 2 |
| C=C(C)[C@H]1[C]O[C@]2(OC)C[C@H]12 | 271 ± 2 | +17 ± 2 |
| C=C(C)C#COC1CC1.C=O | 425 ± 9 | +66 ± 2 |

From C#CO[C@]12ON[C@](C)(O1)S2

| product | barrier (kJ/mol) | reaction energy (kJ/mol) |
|---|---|---|
| C#COC(=S)ONC(C)=O | 48 ± 3 | -131 ± 3 |
| C#COC(=O)ONC(C)=S | 62 ± 3 | -153 ± 3 |

From CBC#CC/C(C)=N/C1CC1

| product | barrier (kJ/mol) | reaction energy (kJ/mol) |
|---|---|---|
| C=C(CC#CBC)/N=C/CC | 237 ± 3 | -32 ± 3 |

From O=C1C=CC(=O)O1.O=[N+]([O-])O

| product | barrier (kJ/mol) | reaction energy (kJ/mol) |
|---|---|---|
| O=C1OC(=O)[C@H]2ON(O)O[C@@H]12 | 136 ± 3 | +2 ± 3 |
| O=C1OC(=O)[C@@H](O)[C@H]1[N+](=O)[O-] | 214 ± 3 | -127 ± 3 |
| O=C1CC(O[N+](=O)[O-])C(=O)O1 | 234 ± 3 | -41 ± 3 |